Isomers, calculated energies in kcal/mol (electronic energies, gas phase; best shapes found; machine-learned potential, ±0.4 kcal/mol)

C=C1CCC(O)(CC)C1=O  0.0
C=C1C(=O)[C@@](O)(CC)[C@@H]1C  21.9
C=CC1(CC)OC(C)=C1O  43.4
C=C=C(O)C(O)(C=C)CC  47.2
CC/C(O)=C/CCC#CO  51.7